Lowest calculated barriers found (electronic energies, gas phase; reactants and products apart; machine-learned potential, ±3 kJ/mol)

# O=[N+]([O-])OC[SiH3].c1c[nH]cn1

| product | barrier (kJ/mol) | reaction energy (kJ/mol) |
|---|---|---|
| [SiH3]CON1O[C@@H]2N=CN[C@@H]2O1 | 151 | 20 |
| O=[N+]([O-])OC[SiH2]C1C=NCN1 | 169 | 2 |
| O=[N+]([O-])C1N=CC=N1.OC[SiH3] | 173 | 5 |
| [SiH3]CON1OC2NC=CN2O1 | 223 | 209 |
| O=NOC[SiH3].[O-][NH+]1C=CN=C1 | 336 | 266 |

---

# C=CC(=C)C.O=[N+]([O-])OCC(F)(F)F

| product | barrier (kJ/mol) | reaction energy (kJ/mol) |
|---|---|---|
| C=CC1(C)CON(OCC(F)(F)F)O1 | 110 | -39 |
| C=C(C)C1CON(OCC(F)(F)F)O1 | 115 | -39 |